Calculated reaction path (electronic energies, gas phase; from a machine-learned potential, ±1.2 kJ/mol)

C=CCC[C+](C)C → CC1(C)C[CH+]CC1 (ring closure (ring of 5))

20
reactant, positions in Å
C 1.55 -0.28 -0.92
C 0.80 0.63 -0.06
C 1.49 1.28 1.05
C -0.60 0.95 -0.35
C -1.45 -0.19 -0.90
C -1.62 -1.32 0.06
C -1.11 -1.38 1.29
H 1.18 -0.31 -1.94
H 1.33 -1.27 -0.48
H 2.62 -0.13 -0.86
H 2.35 0.71 1.39
H 1.90 2.19 0.59
H 0.83 1.59 1.85
H -1.06 1.45 0.49
H -0.48 1.71 -1.15
H -1.04 -0.56 -1.84
H -2.43 0.22 -1.16
H -2.22 -2.15 -0.30
H -0.54 -0.57 1.73
H -1.27 -2.24 1.92

20
transition state, 16 kJ/mol above the reactant
C 1.32 -0.63 -0.91
C 0.63 0.30 0.02
C 1.42 0.75 1.18
C -0.49 1.15 -0.51
C -1.59 0.17 -0.94
C -1.41 -1.00 -0.01
C -1.01 -0.84 1.27
H 0.69 -0.98 -1.72
H 1.78 -1.45 -0.39
H 2.13 -0.03 -1.35
H 1.97 -0.06 1.66
H 2.16 1.43 0.75
H 0.84 1.32 1.91
H -0.83 1.84 0.27
H -0.11 1.76 -1.33
H -1.44 -0.15 -1.96
H -2.59 0.60 -0.88
H -1.50 -2.00 -0.41
H -1.05 0.12 1.77
H -0.77 -1.70 1.89

20
product, -27 kJ/mol relative to the reactant
C 1.44 -0.57 -0.74
C 0.49 0.14 0.23
C 1.27 0.82 1.34
C -0.45 1.11 -0.51
C -1.60 0.22 -1.01
C -1.64 -0.90 -0.10
C -0.52 -0.90 0.78
H 0.92 -1.06 -1.56
H 2.02 -1.33 -0.21
H 2.14 0.15 -1.16
H 1.88 0.10 1.89
H 1.94 1.57 0.92
H 0.61 1.32 2.05
H -0.85 1.85 0.18
H 0.04 1.64 -1.32
H -1.30 -0.33 -1.93
H -2.57 0.67 -1.26
H -2.43 -1.64 -0.09
H -1.08 -0.41 1.62
H -0.18 -1.86 1.17

Bond lengths, start to saddle to product (Å; atoms in order): C2–C7 3.08, 2.36, 1.55